Calculated relative energies of isomers, eV (gas phase, no zero-point energy; best shapes found; ±0.02 eV)

| isomer | energy |
|---|---|
| C=C(OCF)C(N)=O | 0.00 |
| C=C(OCF)C(=N)O | 0.53 |
| CC1(OCF)OC1=N | 1.36 |
| CC1(OCF)N=C1O | 1.57 |

| isomer | energy |
|---|---|
| C/C(=C/CO)SS | 0.00 |
| C=C(CCO)SS | 0.04 |
| CC1(SS)CCO1 | 0.18 |

| isomer | energy |
|---|---|
| S=C1C=C(CBr)C1 | 0.00 |
| C=C1CC(=S)C1Br | 0.21 |
| C=C1[C@H](Br)[C@@H]2S[C@H]12 | 0.30 |

| isomer | energy |
|---|---|
| C[C@H]([C@H]1CS1)C(O)(F)F | 0.00 |
| C/C(=C\CS)C(O)(F)F | 0.17 |
| C=CC(C)(S)C(O)(F)F | 0.27 |
| CC1(CCS)OC1(F)F | 0.89 |

| isomer | energy |
|---|---|
| CPC#CC(O)Cl | 0.00 |
| CPC(Cl)=C=CO | 0.09 |
| CPC(O)=C=CCl | 0.12 |

| isomer | energy |
|---|---|
| CN(CCCO)/N=C(/N)C=N | 0.00 |
| CN1CCCOC(N)(C=N)N1 | 0.05 |
| C/N=N/C(N)=C\NCCCO | 0.10 |